Lowest calculated barriers found (gas phase, electronic energies; reactants and products apart; closed-shell steps only)

C=P.OB(O)CS

| product | reaction energy (kcal/mol) | barrier (kcal/mol) |
|---|---|---|
| OPCB(O)CS | -5.3 ± 0.5 | 29.8 ± 0.5 |
| CPOB(O)CS | -33.2 ± 0.5 | 33.4 ± 0.5 |
| OB(O)CSCP | -24.2 ± 0.5 | 47.3 ± 0.5 |
| OB(CS)OCP | -7.4 ± 0.5 | 47.3 ± 0.5 |

---

C=P.OCS

| product | reaction energy (kcal/mol) | barrier (kcal/mol) |
|---|---|---|
| CPOCS | -34.5 ± 0.3 | 29.0 ± 0.3 |
| CPSCO | -39.0 ± 0.3 | 30.5 ± 0.4 |
| OCSCP | -24.0 ± 0.3 | 38.2 ± 0.3 |
| PCOCS | -13.9 ± 0.3 | 39.7 ± 0.4 |

---

C=P.Fc1ccc(CS)cc1

| product | reaction energy (kcal/mol) | barrier (kcal/mol) |
|---|---|---|
| F[C@@]12C=C[C@@](CS)(C=C1)PC2 | -8.7 ± 0.8 | 18.1 ± 0.8 |
| FC1=C[C@H]2CP[C@@H]1C=C2CS | -8.4 ± 0.8 | 18.6 ± 0.8 |
| FC1=C[C@H]2PC[C@@H]1C=C2CS | -7.9 ± 0.8 | 19.6 ± 0.8 |
| FC1=CC(CP)/C(=C\S)C=C1 | +2.1 ± 0.8 | 31.4 ± 0.8 |
| Fc1ccc(CSCP)cc1 | -24.9 ± 0.8 | 32.8 ± 0.8 |

---

C=P.CS

| product | reaction energy (kcal/mol) | barrier (kcal/mol) |
|---|---|---|
| CPSC | -39.1 ± 0.3 | 29.9 ± 0.3 |
| CSCP | -23.8 ± 0.3 | 32.3 ± 0.3 |
| CPCS | -28.8 ± 0.3 | 44.1 ± 2.0 |

---

C=P.CC(=O)CCS

| product | reaction energy (kcal/mol) | barrier (kcal/mol) |
|---|---|---|
| CPO/C(C)=C/CS | -21.1 ± 0.6 | 25.6 ± 0.6 |
| C=C(CCS)OPC | -21.4 ± 0.6 | 26.1 ± 0.6 |
| CPSCCC(C)=O | -38.5 ± 0.6 | 33.7 ± 0.6 |
| C=C(CCS)OCP | -0.3 ± 0.6 | 39.2 ± 0.6 |
| C=PC(C)(O)CCS | -9.7 ± 0.6 | 40.4 ± 0.6 |

---

COCCS.P

| product | reaction energy (kcal/mol) | barrier (kcal/mol) |
|---|---|---|
| C.POCCS | -18.5 ± 0.4 | 87.9 ± 0.4 |
| CCS.COP | -14.8 ± 0.4 | 91.0 ± 0.5 |

---

O=CCS.P

| product | reaction energy (kcal/mol) | barrier (kcal/mol) |
|---|---|---|
| OC(P)CS | -12.7 ± 0.4 | 44.5 ± 0.3 |
| POCCS | -18.3 ± 0.4 | 61.1 ± 0.3 |

---

CP(C)CS.P

| product | reaction energy (kcal/mol) | barrier (kcal/mol) |
|---|---|---|
| CP(C)C.PS | -13.3 ± 0.4 | 75.2 ± 2.0 |
| CP(C)CP.S | -5.4 ± 0.4 | 77.9 ± 2.1 |

---

CC(=O)NCS.P

| product | reaction energy (kcal/mol) | barrier (kcal/mol) |
|---|---|---|
| CC(O)(P)NCS | +8.3 ± 0.5 | 47.0 ± 0.5 |
| CC(NCS)OP | -0.7 ± 0.5 | 63.5 ± 0.5 |
| CC=O.PNCS | +15.7 ± 0.5 | 68.8 ± 0.6 |

---

NCCS.P

| product | reaction energy (kcal/mol) | barrier (kcal/mol) |
|---|---|---|
| CCS.NP | -10.1 ± 0.3 | 96.8 ± 2.0 |

---

OCS.P

| product | reaction energy (kcal/mol) | barrier (kcal/mol) |
|---|---|---|
| POCS.[H][H] | +7.0 ± 0.3 | 68.5 ± 0.3 |

---

[SiH3]CS.c1ccncc1

| product | reaction energy (kcal/mol) | barrier (kcal/mol) |
|---|---|---|
| SC[SiH2]C1C=CCN=C1 | +1.4 ± 0.7 | 42.1 ± 0.7 |
| SC[SiH2]C1C=CCC=N1 | +1.7 ± 0.7 | 42.4 ± 0.7 |
| SC[SiH2]N1C=CC=CC1 | -11.6 ± 0.7 | 47.1 ± 0.6 |
| SC[SiH2]N1C=CCC=C1 | -14.7 ± 0.7 | 50.5 ± 0.7 |
| [SiH3]CSC1C=CN=CC1 | +9.2 ± 0.7 | 56.4 ± 0.6 |
| SC[SiH2]C1C=CNC=C1 | -0.6 ± 0.7 | 59.1 ± 0.7 |